Easiest reactions found, calculated (gas phase, electronic energies; relative to separate molecules; machine-learned potential, ±0.6 kcal/mol)

From C1=CCC=C1.N=CCO

| product | barrier (kcal/mol) | reaction energy (kcal/mol) | kind |
|---|---|---|---|
| OC[C@@H]1N[C@@H]2C=C[C@H]1C2 | 20.9 | -14.8 | [4+2] cycloaddition |
| NC(CO)C1C=CC=C1 | 25.4 | -19.6 | addition |
| O/C=C/NC1C=CCC1 | 41.2 | -9.1 | addition |
| N=C(CO)C1C=CCC1 | 46.8 | -20.8 | addition |
| N=CCOC1C=CCC1 | 52.3 | -9.6 | addition |